Easiest reactions found, calculated (electronic energies, gas phase; products apart)

Reactant: c1nnns1
Product: N#CS.N#N
Reaction energy: -42.2 ± 0.4 kcal/mol
Barrier: 25.4 ± 0.4 kcal/mol

Reactant: CNC(N)C(=O)OC
Product: CN.COC(=O)C=N
Reaction energy: +17.6 ± 0.6 kcal/mol
Barrier: 53.7 ± 0.6 kcal/mol

Reactant: CNC(N)C(=O)OC
Product: C[NH+](C)C(N)C(=O)[O-]
Reaction energy: +2.0 ± 0.6 kcal/mol
Barrier: 68.0 ± 0.6 kcal/mol

Reactant: CNC(N)C(=O)OC
Product: C=N.CO/C(O)=C/N
Reaction energy: +42.3 ± 0.6 kcal/mol
Barrier: 72.8 ± 0.6 kcal/mol

Reactant: CNC(N)C(=O)OC
Product: CN1C(=O)C1N.CO
Reaction energy: +48.8 ± 0.6 kcal/mol
Barrier: 74.1 ± 0.6 kcal/mol

Reactant: CCB(C)CC=C=O
Product: C=CC(=O)B(C)CC
Reaction energy: +0.3 ± 0.6 kcal/mol
Barrier: 24.8 ± 0.6 kcal/mol

Reactant: CCB(C)CC=C=O
Product: CCC(=O)C1CB1C
Reaction energy: +6.0 ± 0.6 kcal/mol
Barrier: 27.4 ± 0.6 kcal/mol

Reactant: CCB(C)CC=C=O
Product: CC1C(=[OH+])C2C[B-]12C
Reaction energy: -6.8 ± 0.6 kcal/mol
Barrier: 65.5 ± 0.8 kcal/mol

Reactant: CO[Si@]1(O)CN[C@H]1CBr
Product: CO[Si@]1(O)CN[C@@H](Br)C1
Reaction energy: -25.3 ± 0.6 kcal/mol
Barrier: 48.4 ± 0.7 kcal/mol

Reactant: CO[Si@]1(O)CN[C@H]1CBr
Product: CO[Si](=O)CNCCBr
Reaction energy: +13.9 ± 0.6 kcal/mol
Barrier: 56.7 ± 0.6 kcal/mol

Reactant: CO[Si@]1(O)CN[C@H]1CBr
Product: CNC(CBr)[Si](=O)OC
Reaction energy: +14.7 ± 0.6 kcal/mol
Barrier: 58.7 ± 0.6 kcal/mol

Reactant: CO[Si@]1(O)CN[C@H]1CBr
Product: CO[Si](O)(/C=C/Br)CN
Reaction energy: -6.5 ± 0.6 kcal/mol
Barrier: 63.7 ± 0.6 kcal/mol

Reactant: CO[Si@]1(O)CN[C@H]1CBr
Product: O[Si]1(CNCCBr)CO1
Reaction energy: +20.1 ± 0.6 kcal/mol
Barrier: 80.4 ± 0.6 kcal/mol

Reactant: CO[Si@]1(O)CN[C@H]1CBr
Product: CBr.CO[Si]1(O)C=NC1
Reaction energy: +20.9 ± 0.6 kcal/mol
Barrier: 81.0 ± 0.6 kcal/mol